Calculated relative energies of isomers, kcal/mol (electronic energies, gas phase; best shapes found)

CCS/N=C/C(CC)=N/S < CCS/N=C/C(CC)=N\S < CCSN1CC(CC)=NS1 < CCS/N=C/C(CC)=[NH+]\[S-] < CCSNC1SN=C1CC < CCS/N=C/C(CC)N=S
0.0, 3.1 ± 2.1, 3.6 ± 2.1, 5.7 ± 2.1, 10.0 ± 2.1, 24.7 ± 2.1

---

CC(=O)Oc1ccc[nH]1 < CC(=O)OC1=NCC=C1 < CC(=O)OC1C=CC=N1 < C=C(O)Oc1ccc[nH]1
0.0, 9.3 ± 0.6, 15.3 ± 0.6, 27.6 ± 0.6

---

CP(C)c1ccc(S)[nH]1 < CP(C)C1=NC(S)C=C1 < CP(C)C1=C[C@H]2S[C@H]2N1 < CP(C)C1=CC=C([S-])[NH2+]1
0.0, 17.4 ± 0.6, 19.3 ± 0.6, 34.0 ± 0.6

---

COPCC(=N)O < COPC(=N)CO < CO/P=C(/N)CO < COP/C(N)=C\O < COPC1(N)CO1
0.0, 13.5 ± 0.5, 15.0 ± 0.5, 17.7 ± 0.5, 29.5 ± 0.5

---

COc1ccc(C(C)(C)C)[nH]1 < COC1C=CC(C(C)(C)C)=N1 < CC(C)(C)[C@H]1C=C[C@]2(CO2)N1
0.0, 13.7 ± 0.8, 24.2 ± 0.8

---

CC(=N)C1=COC(C)C1 < C=C(N)C1=COC(C)C1 < C=C(N)/C(C=O)=C/CC
0.0, 5.1 ± 0.6, 11.6 ± 0.6